Calculated reaction path (gas phase, no zero-point energy; machine-learned potential, ±0.03 eV)

COc1nc(C)c[nH]1 → COC1=NCC(C)=N1 ([1,5] hydrogen shift)

16
reactant, positions in Å
C -1.500 1.923 1.453
O -1.939 0.777 0.725
C -0.942 0.083 0.168
N 0.337 0.310 0.260
C 0.927 -0.704 -0.490
C 2.407 -0.795 -0.614
C -0.028 -1.516 -1.019
N -1.242 -0.997 -0.585
H -1.011 2.629 0.785
H -2.397 2.357 1.881
H -0.801 1.634 2.233
H 2.691 -1.637 -1.243
H 2.864 -0.924 0.366
H 2.813 0.115 -1.051
H 0.033 -2.391 -1.639
H -2.165 -1.327 -0.795

16
transition state, 2.20 eV above the reactant
C -1.346 2.001 1.529
O -1.875 1.217 0.462
C -1.000 0.392 -0.114
N 0.267 0.252 0.285
C 0.778 -0.719 -0.496
C 2.187 -1.179 -0.368
C -0.201 -1.178 -1.378
N -1.414 -0.372 -1.139
H -0.528 2.626 1.176
H -2.171 2.614 1.872
H -0.982 1.363 2.332
H 2.386 -2.009 -1.041
H 2.392 -1.495 0.653
H 2.871 -0.365 -0.605
H -0.112 -1.737 -2.294
H -1.228 -1.574 -0.753

16
product, 0.53 eV relative to the reactant
C -1.244 2.228 1.347
O -1.843 1.384 0.362
C -1.089 0.409 -0.132
N 0.243 0.240 0.342
C 0.673 -0.769 -0.330
C 2.042 -1.339 -0.183
C -0.389 -1.274 -1.261
N -1.516 -0.399 -1.031
H -0.374 2.739 0.943
H -2.014 2.945 1.610
H -0.948 1.655 2.221
H 2.179 -2.204 -0.826
H 2.213 -1.636 0.850
H 2.789 -0.589 -0.438
H -0.058 -1.233 -2.303
H -0.642 -2.316 -1.047

Bond lengths, start to saddle to product (Å; atoms in order): N8–H16 1.00, 1.28, 2.11; C7–H16 2.16, 1.27, 1.09


C=NC/C(=C/O)CC → C/C=C1\CNCC1O

19
reactant, positions in Å
C -2.311 -2.001 -0.079
N -1.214 -1.484 -0.448
C -1.143 -0.027 -0.443
C -0.013 0.441 0.430
C -0.289 1.299 1.416
O 0.585 1.851 2.302
C 1.358 -0.099 0.135
C 1.835 0.212 -1.282
H -3.175 -1.406 0.231
H -2.407 -3.080 -0.066
H -2.085 0.429 -0.115
H -0.966 0.279 -1.477
H -1.296 1.648 1.599
H 1.469 1.523 2.114
H 2.092 0.287 0.847
H 1.340 -1.181 0.273
H 1.821 1.286 -1.472
H 2.850 -0.149 -1.433
H 1.198 -0.273 -2.020

19
transition state, 2.69 eV above the reactant
C -1.755 -1.998 0.148
N -0.878 -1.274 -0.542
C -1.125 0.186 -0.565
C -0.066 0.741 0.339
C -0.412 1.450 1.431
O 0.446 1.851 2.411
C 1.211 0.114 0.095
C 1.775 0.018 -1.296
H -2.600 -1.524 0.628
H -1.569 -3.052 0.285
H -2.129 0.396 -0.202
H -1.048 0.534 -1.595
H -1.428 1.765 1.623
H 1.338 1.614 2.143
H 1.940 0.098 0.900
H 0.175 -1.344 -0.285
H 2.067 0.999 -1.685
H 2.657 -0.620 -1.315
H 1.052 -0.398 -2.005

19
product, -0.53 eV relative to the reactant
C -1.668 -0.893 1.126
N -1.524 -1.511 -0.196
C -0.684 -0.570 -0.954
C 0.126 0.204 0.074
C -0.311 -0.278 1.435
O 0.529 -1.343 1.893
C 1.040 1.149 -0.143
C 1.490 1.610 -1.494
H -2.424 -0.108 1.075
H -1.969 -1.626 1.870
H -1.324 0.113 -1.516
H -0.065 -1.106 -1.672
H -0.347 0.521 2.178
H 1.437 -1.085 1.724
H 1.498 1.632 0.715
H -0.995 -2.363 -0.067
H 1.350 2.686 -1.605
H 2.552 1.409 -1.640
H 0.940 1.113 -2.290

Changing bonds at start, saddle and product (Å; atoms numbered as listed): C7–H16 1.09, 1.83, 4.06; C1–C5 4.15, 3.92, 1.52; N2–H16 2.67, 1.09, 1.01


C=C1C/C1=C/C(C)SC → C/C=C/C1=C(CSC)C1 ([1,5] shift of a group)

21
reactant, positions in Å
C 1.134 -1.336 -2.740
C 0.422 -1.665 -1.669
C -0.536 -2.618 -1.030
C -0.044 -1.370 -0.371
C -0.065 -0.559 0.680
C 0.751 0.701 0.763
C 0.906 1.171 2.202
S 0.108 2.015 -0.330
C -1.599 2.121 0.228
H 1.145 -1.966 -3.618
H 1.714 -0.425 -2.754
H -1.557 -2.644 -1.392
H -0.155 -3.568 -0.672
H -0.694 -0.801 1.530
H 1.736 0.512 0.330
H 1.356 0.386 2.809
H -0.065 1.411 2.635
H 1.531 2.060 2.252
H -2.075 2.878 -0.391
H -1.667 2.429 1.269
H -2.111 1.172 0.083

21
transition state, 1.62 eV above the reactant
C 0.761 -0.491 -1.899
C 0.436 -1.600 -1.098
C -0.735 -2.430 -0.594
C 0.197 -1.630 0.243
C 0.257 -0.653 1.198
C 0.998 0.532 0.844
C 0.979 1.662 1.843
S 0.229 1.349 -0.899
C -1.510 1.017 -0.662
H 0.265 -0.365 -2.858
H 1.810 -0.226 -1.940
H -1.769 -2.098 -0.673
H -0.606 -3.503 -0.660
H -0.406 -0.637 2.054
H 1.983 0.340 0.427
H 1.462 1.333 2.765
H -0.046 1.941 2.085
H 1.497 2.542 1.470
H -2.059 1.953 -0.711
H -1.644 0.536 0.311
H -1.862 0.333 -1.430

21
product, -0.08 eV relative to the reactant
C 0.349 -0.606 -2.390
C 0.027 -1.288 -1.124
C -0.524 -2.556 -0.525
C -0.069 -1.297 0.174
C 0.060 -0.652 1.454
C 0.665 0.534 1.619
C 0.802 1.227 2.934
S 0.742 1.146 -2.196
C -0.850 1.721 -1.583
H -0.477 -0.717 -3.097
H 1.227 -1.060 -2.853
H -1.588 -2.765 -0.605
H 0.104 -3.444 -0.488
H -0.356 -1.169 2.310
H 1.091 1.020 0.746
H 1.850 1.419 3.163
H 0.375 0.631 3.739
H 0.298 2.195 2.917
H -0.766 2.796 -1.446
H -1.088 1.255 -0.628
H -1.636 1.515 -2.306

Bond lengths, start to saddle to product (Å; atoms in order): C6–S8 1.83, 2.07, 3.86; C1–S8 4.25, 2.16, 1.81